Calculated barriers (gas phase, electronic energies; ±0.7 kcal/mol)

**CSC/C(S)=C(\C)N(C)N**

| product | barrier (kcal/mol) | kind |
|---|---|---|
| C/N=C(\C)C(=S)CSC.N | 26.1 | loss of ammonia |
| C=C(S)C(C)N(C)N.C=S | 42.8 |  |